Loss of ethane, calculated (gas phase, no zero-point energy; closed-shell steps only)

(barrier; kcal/mol)
C=C([SiH3])C(N)(CC)CC | C=C([SiH3])C(=N)CC.CC | 99.1 ± 0.6
CCC(=C(C)C)/C(C)=C\O | CC.CC(C)=C=C(C)C=O | 79.7 ± 0.6
CCC(O)/C(Cl)=C(/S)Cl | CC.O=C/C(Cl)=C(/S)Cl | 91.9 ± 0.6
CCC(C)(S)N(CO)C(C)=O | CC.CC(=O)N(CO)C(C)=S | 68.5 ± 0.8
CCC(C)(O)/C(=C/N)NOC | CC.CON/C(=C\N)C(C)=O | 84.7 ± 0.8
C[BH-](C)[O+](C)CC1CO1 | CBOCC1CO1.CC | 81.5 ± 0.7
CCC1(CS)CCCN1C | CC.CN1CCC=C1CS | 98.8 ± 2.1
CCC(F)(S)C(C)C | CC.CC(C)C(F)=S | 80.3 ± 0.6
C=COCC(O)CC | C=COCC=O.CC | 95.9 ± 0.3